Calculated reactions (gas phase, no zero-point energy; relative to separate molecules; closed-shell steps only; from a machine-learned potential, ±3 kJ/mol)

From COC1=CCCC=N1

| product | barrier (kJ/mol) | kind |
|---|---|---|
| COC1=NC=CCC1 | 160 | [1,5] hydrogen shift |
| COC1=NCCC=C1 | 167 | [1,5] hydrogen shift |
| C=C/N=C(\C=C)OC | 175 | ring opening |
| COC1=NC[C@H]2C[C@@H]12 | 262 |  |
| COC1=N[C@H]2C[C@H]2C1 | 276 |  |

---

From C/C=N/C#CBr.O=C=CC#CCl

| product | barrier (kJ/mol) | kind |
|---|---|---|
| CC1N=C=C(Br)C(C=C=O)=C1Cl | 113 | [4+2] cycloaddition |

---

From C=C=C(NCS)C(C)C

| product | barrier (kJ/mol) | kind |
|---|---|---|
| C=C/C(=[NH+]\C[S-])C(C)C | 80 | [1,5] hydrogen shift |
| C=C=C([NH2+]C[S-])C(C)C | 147 | [1,3] hydrogen shift |
| CC1=C(C(C)C)NCS1 | 237 |  |
| C=CC.CC#CNCS | 271 | loss of propene |

---

From CC(C)[C@H](N)[C@@H](Br)C[C@@H](C)O

| product | barrier (kJ/mol) | kind |
|---|---|---|
| CC(C)[C@H]([NH3+])[C-](Br)C[C@@H](C)O | 290 | [1,3] hydrogen shift |
| CC(C)[C@H](N)[C@H](C)Br.CC=O | 410 | loss of acetaldehyde |
| CC(C)C=N.CC(O)CCBr | 439 |  |